Reactions found by calculation (electronic energies, gas phase; reactants and products apart)

C1CC([SH:1])=[CH:2]O1.OC1NS[CH:4]=[CH:3]1>>O[C@H]1NS[C@H:4]([C@H:2]2OCCC2=[S:1])[CH2:3]1
broken S1–H5; formed C2–C4, H5–C3
activation energy 20.7 ± 0.8 kcal/mol, ΔE -26.6 ± 0.9 kcal/mol

C1CC([SH:1])=[CH:2]O1.OC1NS[CH:4]=[CH:3]1>>O[C@H]1NS[CH2:4][C@@H:3]1[C@@H:2]1OCCC1=[S:1]
broken S1–H5; formed C2–C3, H5–C4
activation energy 21.4 ± 0.8 kcal/mol, ΔE -26.4 ± 0.8 kcal/mol

C1CC([SH:1])=[CH:2]O1.OC1C=CSN1>>C1CC(=[S:1])[CH2:2]O1.OC1C=CSN1
broken S1–H3; formed C2–H3
activation energy 43.8 ± 0.8 kcal/mol, ΔE -0.3 ± 0.8 kcal/mol


C/C=C(\C)C(N=[CH2:1])=[CH2:2]>>C/C=C(\C)C1=N[CH2:1][CH2:2]1
formed C1–C2
activation energy 37.0 ± 0.6 kcal/mol, ΔE -1.1 ± 0.6 kcal/mol

C=NC(/C(C)=[CH:2]/C)=[CH2:1]>>C=NC1=C(C)[CH:2](C)[CH2:1]1
formed C1–C2
activation energy 43.3 ± 0.6 kcal/mol, ΔE 4.0 ± 0.6 kcal/mol

C=NC(/C(C)=C/[CH3:2])=[CH2:1]>>C=N/C(=C(\C)C=[CH2:2])[CH3:1]
broken C2–H3; formed C1–H3
activation energy 72.9 ± 0.6 kcal/mol, ΔE -0.8 ± 0.6 kcal/mol


C=CC1=N[NH:1][O:2]1>>C=CC(N=[NH:1])=[O:2]
broken N1–O2
activation energy 19.3 ± 0.5 kcal/mol, ΔE -35.7 ± 0.4 kcal/mol

C=CC1=[N:1][NH:2]O1>>C=C[C-]1O[N:2]=[NH+:1]1
broken N2–H3; formed N1–H3
activation energy 49.0 ± 0.5 kcal/mol, ΔE 16.0 ± 0.5 kcal/mol


C[C:1](C)=C[CH:2](C)[SiH3:3]>>C[C:1](C)(/C=[CH:2]\C)[SiH3:3]
broken C2–Si3; formed C1–Si3
activation energy 51.9 ± 0.5 kcal/mol, ΔE 5.3 ± 0.5 kcal/mol

CC(=CC(C)[SiH3:2])[CH3:1]>>CC1=CC(C)[SiH2:2][CH2:1]1.[H:3][H:4]
broken C1–H3, Si2–H4; formed C1–Si2, H3–H4
activation energy 79.0 ± 0.5 kcal/mol, ΔE 11.4 ± 0.5 kcal/mol